Loss of methanol, calculated (gas phase, electronic energies; closed-shell steps only; from a machine-learned potential, ±0.02 eV)

(barrier; eV)
COC(O)(F)C(C)C | CC(C)C(=O)F.CO | 1.84
C=NCC(C)(NC)OC | C=NCC(=C)NC.CO | 2.38
CCN(OC)PN | C/C=N/PN.CO | 2.58
CO[C@]1([C@@H](C)P)CN1 | CC(P)C1=NC1.CO | 2.79
CNB(C)CO | CB1CN1.CO | 3.61
C=C(OC)C(P)S | C#CC(P)S.CO | 3.63